Calculated reactions (gas phase, electronic energies; relative to separate molecules; closed-shell steps only; from a machine-learned potential)

reaction, barrier (kcal/mol)
CN(O)C(Cl)=C=O>>C/N=C(/Cl)C(=O)O,34.0 ± 0.5
CN(O)C(Cl)=C=O>>CN1OC(=O)C1Cl,57.3 ± 0.5
CN(O)C(Cl)=C=O>>CN=O.OC#CCl,59.1 ± 0.5
CN(O)C(Cl)=C=O>>CC(=O)/C(Cl)=N/O,61.7 ± 0.5
CN(O)C(Cl)=C=O>>C=NO.OC#CCl,63.5 ± 0.5
CN(O)C(Cl)=C=O>>CN1OC(O)=C1Cl,68.5 ± 0.6
CN(O)C(Cl)=C=O>>C.O=C1ON=C1Cl,79.4 ± 0.5
CCCCCCF>>C=CCCCC.F,62.9 ± 0.5
CCCCCCF>>CCCC1CC1.F,84.0 ± 0.5
CCCCCCF>>C=CCCC.CF,93.9 ± 0.5
CCCCCCF>>C=C.CCCCF,94.6 ± 2.1
CC([NH3+])C(C)(C)C>>CC(C)C(C)(C)[NH3+],40.9 ± 0.5
CC([NH3+])C(C)(C)C>>C.CC(C)(C)C=[NH2+],76.4 ± 0.5
OCCl.c1cc[nH]c1>>C1=CC[NH+]=C1.C=O.[Cl-],24.7 ± 0.6
OCCl.c1cc[nH]c1>>C=O.ClC1C=CCN1,31.8 ± 0.6
OCCl.c1cc[nH]c1>>O[C@@H](Cl)[C@@H]1C=CCN1,64.6 ± 0.6
C=CO.FC(F)CCl>>Cl.O=CCCC(F)F,62.7 ± 0.6
C=CO.FC(F)CCl>>C=COC(F)CCl.F,67.8 ± 0.6
C=CO.FC(F)CCl>>C[C@@H](O)[C@H](Cl)C(F)F,74.8 ± 0.6
C=CO.FC(F)CCl>>CC(O)C(F)(F)CCl,81.4 ± 0.6
C=CO.FC(F)CCl>>OCCC(Cl)C(F)F,88.5 ± 0.6
CO/C(O)=C1\CN(N)CC1O>>COC(=O)C1=CCN(N)C1.O,20.7 ± 0.8
CO/C(O)=C1\CN(N)CC1O>>CO.NN1CC(=C=O)C(O)C1,51.1 ± 0.8
CO/C(O)=C1\CN(N)CC1O>>C=C([C@@H](O)CN=N)[C@@H](O)OC,58.0 ± 0.8
C=[N+](C)[O-].COCCCl>>COCC(Cl)CN(C)O,42.6 ± 0.6
C=[N+](C)[O-].COCCCl>>COC(CCl)CN(C)O,45.8 ± 0.6
C=[N+](C)[O-].COCCCl>>CN(O)CCOCCCl,51.0 ± 0.6
C=[N+](C)[O-].COCCCl>>C=NC.C[O+]([O-])CCCl,71.7 ± 0.6
C=[N+](C)[O-].COCCCl>>COCN(C)OCCCl,77.8 ± 0.6
C1=CCC=C1.CC(=O)OCCl>>CC(O)(OCCl)C1C=CC=C1,40.6 ± 0.8
C1=CCC=C1.CC(=O)OCCl>>O=C(CC1C=CCC1)OCCl,50.4 ± 0.8
C1=CCC=C1.CC(=O)OCCl>>CC(=O)O[C@@H](Cl)[C@@H]1C=CCC1,52.4 ± 0.8
C1=CCC=C1.CC(=O)OCCl>>CC(=O)O[C@@H](Cl)[C@H]1C=CCC1,52.6 ± 0.8
C1=CCC=C1.CC(=O)OCCl>>CC(O)(OCCl)C1=CCC=C1,79.0 ± 0.8
CC(C)(C)C1C[Cl+]1>>C[C+](C)C(C)CCl,2.3 ± 0.5
CC(C)(C)C1C[Cl+]1>>CC(C)(C)C[CH+]Cl,28.6 ± 0.5
CC(C)(C)C1C[Cl+]1>>C[C+](Cl)C(C)(C)C,32.6 ± 0.5
CSC1(CN)C=C1C>>C=S.CC1=C(CN)C1,39.1 ± 0.6
CSC1(CN)C=C1C>>C=S.CC1C=C1CN,45.1 ± 0.6
CSC1(CN)C=C1C>>C=C1C=C1CN.CS,52.0 ± 0.7
BrC1COCN1.C#CC1(S)CO1>>SC1(/[C-]=C/[NH+]2COCC2Br)CO1,37.6 ± 0.8
CC(=O)O.C[Si](C)(C)CCl>>CC(O)(CCl)O[Si](C)(C)C,56.9 ± 0.7
CC(=O)O.C[Si](C)(C)CCl>>CC(C)(O)O[Si](C)(C)CCl,57.0 ± 0.7
CC(=O)O.C[Si](C)(C)CCl>>CC(=O)CCl.C[Si](C)(C)O,68.2 ± 0.7
CC(=O)O.C[Si](C)(C)CCl>>CC(O)(O)C[Si](C)(C)CCl,76.5 ± 0.7